Easiest reactions found, calculated (gas phase, no zero-point energy; relative to separate molecules; products apart, ions in contact; closed-shell steps only; from a machine-learned potential)

reaction, barrier, reaction energy (kcal/mol)
C=C1CCC1O.F[C@@H]1C2=C1[C@H]2Cl -> OC1=C(C[C@@]23[C@@H]([C@@H]2Cl)[C@H]3F)CC1 | 11.7 ± 0.9 | -77.2 ± 0.9
C=C1CCC1O.F[C@@H]1C2=C1[C@H]2Cl -> O[C@H]1CC=C1C[C@@]12[C@@H]([C@@H]1F)[C@H]2Cl | 13.3 ± 0.9 | -69.7 ± 0.8
C=C1CCC1O.F[C@@H]1C2=C1[C@H]2Cl -> O[C@H]1CC=C1C[C@@]12[C@@H]([C@@H]1Cl)[C@H]2F | 14.6 ± 0.9 | -70.3 ± 0.8
CC1=C2[C@H](N)CO[C@]12Cl -> C=O.CC1=C(Cl)C/1=C/N | 35.6 ± 0.7 | 22.5 ± 0.7
CC1=C2[C@H](N)CO[C@]12Cl -> CC1=CC1(Cl)OCC=N | 55.2 ± 0.7 | -6.0 ± 0.6
CC/C(=C/F)O/C=C/Cl -> CC=C=CF.O=CCCl | 61.8 ± 0.6 | 20.6 ± 0.6
CC/C(=C/F)O/C=C/Cl -> C#CCl.CCC(=O)CF | 67.5 ± 0.6 | 21.1 ± 0.6
CSC(F)/C(C)=C\Br -> C/C(=C\F)CBr.C=S | 46.0 ± 0.6 | 25.4 ± 0.6
C[C@H](N)[C@H](C)CCl -> C=C(C)C(C)N.Cl | 59.5 ± 0.5 | 17.2 ± 0.5
C[C@H](N)[C@H](C)CCl -> CC(N)C(C)(C)Cl | 63.5 ± 0.6 | -4.5 ± 0.5
C[C@H](N)[C@H](C)CCl -> CC[C@H](Cl)[C@H](C)N | 65.9 ± 0.5 | -2.1 ± 0.5
C[C@H](N)[C@H](C)CCl -> C/C=C(\C)CCl.N | 66.6 ± 0.5 | 13.9 ± 0.5
C[C@H](N)[C@H](C)CCl -> C=CC(C)CCl.N | 72.3 ± 0.5 | 16.8 ± 0.5
C[C@H](N)[C@H](C)CCl -> CC=N.CCCCl | 103.1 ± 0.5 | 18.4 ± 0.5
[O-]NCc1ccc(F)cc1 -> ONCc1[c-]cc(F)cc1 | 9.1 ± 0.7 | 6.8 ± 0.7
[O-]NCc1ccc(F)cc1 -> N=Cc1ccc(F)cc1.[OH-] | 26.5 ± 0.7 | -39.9 ± 0.7
[O-]NCc1ccc(F)cc1 -> O[N-]Cc1ccc(F)cc1 | 35.3 ± 0.7 | 10.7 ± 0.7
[O-]NCc1ccc(F)cc1 -> C=N.[O-]c1ccc(F)cc1 | 44.3 ± 0.7 | -48.6 ± 0.7
BrSC1CN1 -> [CH2-]/[NH+]=C\SBr | 41.6 ± 0.3 | 7.1 ± 0.4
BrSC1CN1 -> [CH2-]/[NH+]=C/SBr | 42.4 ± 0.4 | 7.7 ± 0.5
BrSC1CN1 -> Br[S+]1[CH-]CN1 | 44.5 ± 0.3 | 23.2 ± 0.4
BrSC1CN1 -> C1=NC1.SBr | 60.5 ± 0.4 | 34.2 ± 0.3
CC(=O)CBr.CNC(=O)CO -> CNC(=O)COC(C)(O)CBr | 37.1 ± 0.8 | -11.0 ± 0.8
CC(=O)CBr.CNC(=O)CO -> CN/C(=C/O)OC(C)(O)CBr | 40.9 ± 0.8 | 15.2 ± 0.8
CC(=O)CBr.CNC(=O)CO -> C/N=C(/CO)OC(C)(O)CBr | 41.1 ± 0.8 | 10.4 ± 0.8
CC(=O)CBr.CNC(=O)CO -> CN(C(=O)CO)C(C)(O)CBr | 44.2 ± 0.8 | -9.1 ± 0.8
CC(=O)CBr.CNC(=O)CO -> C=NC(=O)CO.CC(O)CBr | 44.7 ± 0.8 | 19.9 ± 0.8
CC(=O)CBr.CNC(=O)CO -> C.CNC(=O)COC(=O)CBr | 70.4 ± 0.8 | -9.5 ± 0.8
C=CC[SiH3].OC1=NN1 -> CC(C[SiH3])N1NC1=O | 20.9 ± 0.6 | -41.3 ± 0.6
C=CC[SiH3].OC1=NN1 -> CC(C[SiH3])N1N=C1O | 22.6 ± 0.6 | -22.4 ± 0.6
C[Si]1(Cl)NCCC=C1P -> C[Si]1(Cl)NCCCC1=P | 60.8 ± 0.6 | -1.0 ± 0.6
C[Si]1(Cl)NCCC=C1P -> C[Si]1(Cl)[NH2+]CC=C[C-]1P | 62.1 ± 0.7 | 36.9 ± 0.6
C[Si]1(Cl)NCCC=C1P -> C=C[C@H](P)[Si@](C)(Cl)N=C | 77.0 ± 0.6 | 22.6 ± 0.6
C[Si]1(Cl)NCCC=C1P -> C=C[C@H](P)[Si@@](C)(Cl)N=C | 78.5 ± 0.6 | 23.3 ± 0.6
C[Si]1(Cl)NCCC=C1P -> C=N[Si](C)(Cl)/C(P)=C\C | 105.7 ± 0.6 | 21.0 ± 0.6
NC(F)(CCl)CCO -> F.N=C(CCl)CCO | 30.2 ± 0.6 | 12.4 ± 0.6
NC(F)(CCl)CCO -> F.N/C(=C\Cl)CCO | 40.8 ± 0.6 | 16.5 ± 0.6
NC(F)(CCl)CCO -> F.N/C(=C/CO)CCl | 45.1 ± 0.6 | 18.7 ± 0.6
NC(F)(CCl)CCO -> C=CC(N)(F)CCl.O | 71.1 ± 0.6 | 13.0 ± 0.6
NC(F)(CCl)CCO -> CCl.N=C(F)CCO | 96.3 ± 0.6 | 18.7 ± 0.6
NC(F)(CCl)CCO -> C=O.CC(N)(F)CCl | 98.2 ± 0.6 | 17.5 ± 0.6
N[C@H]1O[C@@H]1C(=S)Cl -> [NH2+]=CO/C=C(/[S-])Cl | 33.7 ± 0.5 | 15.2 ± 0.5
N[C@H]1O[C@@H]1C(=S)Cl -> NC(C=O)C(=S)Cl | 34.5 ± 0.5 | -16.1 ± 0.5
N[C@H]1O[C@@H]1C(=S)Cl -> NC(=O)/C=C(\S)Cl | 50.7 ± 2.1 | -39.9 ± 0.5
N[C@H]1O[C@@H]1C(=S)Cl -> N[C@H]1OC(=S)[C@@H]1Cl | 51.8 ± 0.5 | -17.7 ± 0.5
N[C@H]1O[C@@H]1C(=S)Cl -> NC1O/C1=C(/S)Cl | 59.9 ± 0.5 | 9.6 ± 0.5
N[C@H]1O[C@@H]1C(=S)Cl -> N=CC(O)C(=S)Cl | 60.3 ± 0.5 | -13.2 ± 0.5